Isomers, calculated energies in kJ/mol (gas phase, no zero-point energy; best shapes found; ±2 kJ/mol)

| isomer | energy |
|---|---|
| O=C1CNC(=S)O1 | 0 |
| O=C(O)CN=C=S | 12 |
| O=C1CN=C(S)O1 | 33 |
| OC(O)=CN=C=S | 92 |
| OC1C=NC(=S)O1 | 111 |
| C=C(O)OSC#N | 222 |

| isomer | energy |
|---|---|
| BOC1C=CCC1 | 0 |
| [BH2-]1[OH+][C@H]2CC=C[C@@H]12 | 129 |
| BCC1CC=CO1 | 138 |
| B/C=C/CCC=O | 153 |
| [BH2-]1C2CCC=C[O+]12 | 173 |
| B=CC1CCCO1 | 247 |